Computed reactions, easiest found (gas phase, electronic energies; relative to separate molecules; ±0.8 kcal/mol)

reaction, reaction energy, barrier (kcal/mol)
CS/C(N)=N/N.CSC(N)C#N>>CS[C@H](N)C(=N)[C@@](N)(N=N)SC,5.7,36.5
CS/C(N)=N/N.CSC(N)C#N>>CS/C(=N/N)NC(=N)C(N)SC,-14.1,54.1